Loss of hydrogen, calculated barrier and reaction energy (gas phase, electronic energies; products apart, ions in contact; closed-shell steps only; ±0.5 kcal/mol)

barrier, reaction energy in kcal/mol
- C[BH2-]/[O+]=C\C → C=COBC.[H][H]: 23.4, -8.0
- C[BH2-]/[O+]=C(\C)P(C)C → C=C(OBC)P(C)C.[H][H]: 27.0, -3.4
- [BH3-]C(S)C=[N+](C)C → B/C(S)=C\N(C)C.[H][H]: 32.6, 12.9
- NCC1=C(Cl)N1 → N/C=C1N=C/1Cl.[H][H]: 53.8, 12.3
- O=C(F)[SiH2]CO → O=C(F)[SiH]1CO1.[H][H]: 62.6, 23.7
- C=C(CN)[SiH2]C → C=C1CN[SiH]1C.[H][H]: 65.0, 17.7
- CC(C)=C(C)C(C)(C)C → C=C(C)C(=C)C(C)(C)C.[H][H]: 67.3, 30.4
- FC1=NCOC1F → Fc1ncoc1F.[H][H]: 69.4, 34.5
- CC(C)([SiH3])P → CC1(C)[SiH2]P1.[H][H]: 72.7, 26.9
- COC(O[SiH3])[SiH2]Cl → Cl[SiH2]C1OC[SiH2]O1.[H][H]: 74.2, 15.1
- COC(O[SiH3])[SiH2]Cl → [H][H].[SiH3]O[C@@H]1OC[Si@H]1Cl: 83.3, 28.8
- CC(C)(C)[NH2+]CCCl → CC/C(C)=[NH+]/CCCl.[H][H]: 98.2, 26.7